Calculated start, saddle point and product (gas phase, no zero-point energy; ±0.6 kcal/mol)

C[C@@H]1CC=C[C@]1(F)Cl → CC1C=CC=C1F.Cl (loss of hydrogen chloride)

16
reactant, positions in Å
C 0.26 1.14 1.55
C 0.32 0.53 0.17
C -0.99 0.57 -0.63
C -0.87 -0.62 -1.55
C 0.09 -1.45 -1.16
C 0.74 -0.94 0.08
F 2.11 -1.06 0.04
Cl 0.20 -1.93 1.48
H 1.22 1.04 2.06
H -0.50 0.66 2.16
H 0.02 2.20 1.47
H 1.08 1.04 -0.43
H -1.86 0.44 0.03
H -1.12 1.51 -1.16
H -1.53 -0.78 -2.40
H 0.36 -2.40 -1.60

16
transition state, 40 kcal/mol above the reactant
C 0.53 1.21 1.43
C 0.41 0.60 0.05
C -0.97 0.46 -0.61
C -0.81 -0.60 -1.56
C 0.26 -1.41 -1.22
C 0.89 -0.79 -0.16
F 1.90 -1.27 0.50
Cl -1.34 -1.47 1.56
H 1.56 1.18 1.77
H -0.09 0.66 2.14
H 0.21 2.25 1.40
H 1.00 1.20 -0.66
H -1.48 -0.21 0.28
H -1.54 1.34 -0.87
H -1.52 -0.82 -2.35
H 0.51 -2.38 -1.61

16
product, +16 kcal/mol relative to the reactant
C 0.56 1.11 1.34
C 0.63 0.76 -0.15
C -0.71 0.63 -0.83
C -0.83 -0.59 -1.38
C 0.38 -1.38 -1.11
C 1.20 -0.59 -0.42
F 2.42 -0.90 0.04
Cl -2.49 -1.44 1.69
H 1.56 1.12 1.77
H -0.04 0.38 1.87
H 0.12 2.10 1.48
H 1.23 1.52 -0.67
H -1.93 -0.87 0.68
H -1.44 1.43 -0.86
H -1.68 -0.96 -1.93
H 0.57 -2.40 -1.42

Changing bonds at start, saddle and product (Å; atoms numbered as listed): C3-H13 1.09, 1.23, 2.45; C6-Cl8 1.80, 2.90, 4.34; Cl8-H13 3.46, 1.80, 1.29